Calculated relative energies of isomers, kcal/mol (gas phase, electronic energies; best shapes found; from a machine-learned potential)

| isomer | energy |
|---|---|
| C#C/C(C)=C(\C)C(=N)F | 0.0 |
| C#CC1=C(C)C(N)(F)C1 | 10.6 ± 0.6 |
| C#CC(=C)/C(C)=C(/N)F | 11.9 ± 0.6 |
| C=C1C(=C)C1(C)C(=N)F | 15.4 ± 0.6 |

| isomer | energy |
|---|---|
| CCc1cc(S)cs1 | 0.0 |
| CC/C=C1/SC1C=S | 41.0 ± 0.6 |
| CCC(=C=CS)C=S | 45.5 ± 0.6 |
| CCC#C/C(S)=C\S | 46.9 ± 0.6 |
| CCC#C[C@@H]1S[C@@H]1S | 50.2 ± 0.6 |
| CCC#CC(S)C=S | 53.1 ± 0.6 |
| CCC1=C=C(S)CS1 | 60.5 ± 0.6 |
| CCC1=C=CC(S)S1 | 72.6 ± 2.1 |